Calculated relative energies of isomers, kcal/mol (gas phase, no zero-point energy; best shapes found; machine-learned potential, ±0.6 kcal/mol)

isomer,energy
C=C/C=C(\CC)C(C)F,0.0
C=C(/C=C\CC)C(C)F,4.3
C/C=C\C1(C(C)F)CC1,8.4
CC[C@@]1([C@H](C)F)C=CC1,11.0
C/C=C\[C@@]1(CC)C[C@H]1F,14.6